Computed barriers for different R in [R]C(C)=O with hydrogen bromide (addition) (gas phase, no zero-point energy; relative to separate molecules; lowest routes found)

R = 2-thienyl: Br.CC(=O)c1cccs1 → CC(O)(Br)c1cccs1

barrier, kcal/mol
Br.COc1ccc(C(C)=O)cc1 → COc1ccc(C(C)(O)Br)cc1: 13.6 ± 0.8
Br.CC(=O)c1ccccc1 → CC(O)(Br)c1ccccc1: 16.3 ± 0.7
Br.CC=O → CC(O)Br: 16.7 ± 0.3
Br.CC(=O)CC(C)=O → CC(=O)CC(C)(O)Br: 17.9 ± 0.6
Br.CC(=O)c1cccs1 → CC(O)(Br)c1cccs1: 18.3 ± 0.6
Br.CC(=O)O → CC(O)(O)Br: 19.9 ± 0.3
Br.CC#CC(C)=O → CC#CC(C)(O)Br: 19.9 ± 0.5
Br.CC(=O)Br → CC(O)(Br)Br: 34.4 ± 0.4